Isomers, calculated energies in kcal/mol (gas phase, no zero-point energy; best shapes found)

| isomer | energy |
|---|---|
| O=C=C=C1C=CC=N1 | 0.0 |
| N=C=CC=C=C=C=O | 28.9 ± 0.6 |
| O=C=C=C1C=C[C]N1 | 31.5 ± 0.6 |
| O=C=CC1=CC=C=N1 | 43.8 ± 2.1 |

---

| isomer | energy |
|---|---|
| CS(=O)CC(=O)S | 0.0 |
| CS(=O)CC(O)=S | 0.8 ± 0.5 |
| C[S+](O)CC([O-])=S | 16.4 ± 0.5 |
| C[S+](O)/C=C(\O)[S-] | 18.7 ± 0.5 |
| [CH2-][S+](O)CC(O)=S | 31.8 ± 0.5 |

---

| isomer | energy |
|---|---|
| CC(=N)CN(C)C | 0.0 |
| C=C(N)CN(C)C | 2.4 ± 0.5 |
| C=C([NH3+])[CH-]N(C)C | 61.9 ± 0.5 |
| [CH-]=C([NH3+])CN(C)C | 70.5 ± 0.5 |

---

| isomer | energy |
|---|---|
| O=C1OCC=CC1S | 0.0 |
| C=C[C@H]1S[C@H]1C(=O)O | 2.0 ± 0.6 |
| OC1=C(S)C=CCO1 | 11.2 ± 0.6 |
| OC1(S)C=CC=CO1 | 13.6 ± 0.6 |
| OC1OCC=CC1=S | 14.2 ± 0.6 |
| O[C@]12OCC=C[C@H]1S2 | 19.9 ± 0.6 |
| O=C1SC1/C=C\CO | 26.8 ± 0.6 |
| OC(=S)/C=C\C1CO1 | 31.1 ± 0.6 |

---

| isomer | energy |
|---|---|
| N#CC(O)(Cl)CCCF | 0.0 |
| O=N/C=C(/Cl)CCCF | 53.1 ± 0.6 |
| ON=C=C(Cl)CCCF | 58.7 ± 0.6 |

---

| isomer | energy |
|---|---|
| C=CC1CC/C1=C(/C)Br | 0.0 |
| C/C(Br)=C1/CCC12CC2 | 6.4 ± 0.6 |
| C=C(Br)[C@]12CC[C@H]1[C@@H]2C | 7.4 ± 0.6 |

---

| isomer | energy |
|---|---|
| CN(N)C1CP/C1=N\O | 0.0 |
| CN(N)[C@H]1CP[C@H]1N=O | 17.3 ± 0.7 |
| C/[N+](N)=C/CP/C=N/[O-] | 27.7 ± 0.7 |
| CN(N)C1CP2C1[NH+]2[O-] | 30.0 ± 0.7 |
| CN([NH3+])[C-]1CPC1N=O | 83.5 ± 0.7 |

---

| isomer | energy |
|---|---|
| O=S(O)C[S-] | 0.0 |
| O=S([O-])CS | 0.2 ± 0.3 |
| [O-]/S(O)=C/S | 32.4 ± 0.3 |
| [O-]/S(O)=C\S | 33.5 ± 0.4 |

---

| isomer | energy |
|---|---|
| CC(=O)C(=S)C[Si](C)(C)C | 0.0 |
| C[Si](C)(C)C/C(S)=C/C=O | 3.7 ± 0.7 |
| C[Si](C)(C)CC(=S)CC=O | 6.4 ± 0.7 |
| C[Si](C)(C)CC(=S)C1CO1 | 26.3 ± 0.7 |
| C[Si](C)(C)C/C(S)=C1/CO1 | 43.1 ± 0.7 |

---

| isomer | energy |
|---|---|
| C=COS(=O)[O-] | 0.0 |
| O=CCS(=O)[O-] | 1.3 ± 0.4 |
| O=S([O-])/C=C\O | 7.3 ± 0.4 |
| C=C([O-])S(=O)O | 10.4 ± 0.4 |
| O=S(O)/C=C/[O-] | 16.5 ± 0.4 |